Easiest reactions found, calculated (gas phase, electronic energies; reactants and products apart; closed-shell steps only)

C#N.CCOO

| product | reaction energy (kcal/mol) | barrier (kcal/mol) |
|---|---|---|
| CCOOC=N | -13 ± 1 | 51 ± 1 |

C#N.NC(=O)COO

| product | reaction energy (kcal/mol) | barrier (kcal/mol) |
|---|---|---|
| N=COC(=N)COO | +10 ± 1 | 51 ± 1 |
| N=CNC(=O)COO | -8 ± 1 | 67 ± 1 |

C=C(C)COO.F

| product | reaction energy (kcal/mol) | barrier (kcal/mol) |
|---|---|---|
| CC(C)(F)COO | -18 ± 1 | 43 ± 1 |
| C=C(C)OCF.O | -57 ± 1 | 44 ± 1 |
| CC(CF)COO | -12 ± 1 | 52 ± 1 |

OOCBr.S

| product | reaction energy (kcal/mol) | barrier (kcal/mol) |
|---|---|---|
| Br.C=O.OS | -27 ± 1 | 28 ± 1 |

BO.COO

| product | reaction energy (kcal/mol) | barrier (kcal/mol) |
|---|---|---|
| COO[BH2-][OH2+] | -8 ± 1 | 12 ± 1 |
| COOBO.[H][H] | -27 ± 1 | 22 ± 1 |

COO.c1c[nH]cn1

| product | reaction energy (kcal/mol) | barrier (kcal/mol) |
|---|---|---|
| CO[C@@H]1N=CN[C@@H]1O | -62 ± 1 | 30 ± 2 |
| COOC1CNC=N1 | -1 ± 1 | 49 ± 1 |
| COOC1C=NCN1 | +7 ± 1 | 52 ± 1 |

C=CC(=C)C.OOCCF

| product | reaction energy (kcal/mol) | barrier (kcal/mol) |
|---|---|---|
| C=CC(C)(C)OOCCF | -17 ± 1 | 45 ± 1 |
| CC(C)=CCOOCCF | -15 ± 1 | 48 ± 1 |
| C=C(C)CCOOCCF | -14 ± 1 | 53 ± 1 |
| CC(C)=CCC(F)COO | -24 ± 1 | 56 ± 2 |
| C/C=C(/C)CC(F)COO | -24 ± 1 | 58 ± 2 |

CS.OCOO

| product | reaction energy (kcal/mol) | barrier (kcal/mol) |
|---|---|---|
| C[SH](O)OCO | -19 ± 1 | 41 ± 2 |

COO.CS

| product | reaction energy (kcal/mol) | barrier (kcal/mol) |
|---|---|---|
| CO.C[SH]=O | -36 ± 1 | 33 ± 1 |

CC#CCOO.CS

| product | reaction energy (kcal/mol) | barrier (kcal/mol) |
|---|---|---|
| CS/C(C)=C/COO | -35 ± 1 | 52 ± 1 |

C#CCCOO.CO

| product | reaction energy (kcal/mol) | barrier (kcal/mol) |
|---|---|---|
| CO/C=C/CCOO | -32 ± 1 | 47 ± 1 |
| C=C(CCOO)OC | -35 ± 1 | 49 ± 1 |

CN=[N+]=[N-].COC(=O)COO

| product | reaction energy (kcal/mol) | barrier (kcal/mol) |
|---|---|---|
| CN/N=N\O.COC(=O)C=O | -31 ± 1 | 38 ± 1 |